Lowest calculated barriers found (gas phase, electronic energies; products apart; closed-shell steps only; from a machine-learned potential, ±3 kJ/mol)

CSC(S)C(C)=C(C)C

| product | reaction energy (kJ/mol) | barrier (kJ/mol) |
|---|---|---|
| CC(C)=C(C)C=S.CS | 67 | 168 |
| C/C(=C\S)C(C)C.C=S | 105 | 176 |
| C=C(C)/C(C)=C/S.CS | 73 | 202 |
| C=C(C)/C(C)=C/SC.S | 60 | 211 |
| CS[C@@H]1S[C@@]1(C)C(C)C | -26 | 222 |

NCCC(=O)C(=O)Cc1ccc(N)cc1

| product | reaction energy (kJ/mol) | barrier (kJ/mol) |
|---|---|---|
| N=C1C=CC(CC(=O)C(=O)CCN)=CC1 | 119 | 351 |

CSCC(=O)C(=O)CCCO

| product | reaction energy (kJ/mol) | barrier (kJ/mol) |
|---|---|---|
| CSCC(=O)C1(O)CCCO1 | -33 | 158 |
| CSCC1(O)O/C1=C/CCO | 156 | 275 |
| C=CCC(=O)C(=O)CSC.O | 53 | 304 |
| C=CCO.CSCC(=O)C=O | 135 | 318 |
| CSCC(=O)/C(O)=C/CCO | 15 | 322 |
| C=O.CCC(=O)C(=O)CSC | 77 | 409 |

COCCC(=O)C(=O)CCCl

| product | reaction energy (kJ/mol) | barrier (kJ/mol) |
|---|---|---|
| COC/C=C1/OC1(O)CCCl | 148 | 245 |
| C=CC(=O)C(=O)CCOC.Cl | 75 | 261 |
| C=COC.O=CC(=O)CCCl | 114 | 282 |
| COC/C=C(/O)C(=O)CCCl | 28 | 300 |